Calculated reactions (gas phase, no zero-point energy; ±0.5 kcal/mol)

C1C[N:2]=C(N[NH2:1])O1 → C1C[NH:2]/C(=[NH+]\[NH-:1])O1 ([1,4] hydrogen shift): broken N1–H3; formed N2–H3; barrier 39.7 kcal/mol   energy change 35.6 kcal/mol

N[NH:1]C1=[N:2]CCO1 → N/[N:1]=C1\OCC[NH:2]1 ([1,3] hydrogen shift): broken N1–H3; formed N2–H3; barrier 58.5 kcal/mol   energy change 3.3 kcal/mol

NNC1=N[CH2:1][CH2:2][O:3]1 → NNC(/N=[CH:1]\[CH3:2])=[O:3] (rearrangement): broken C1–H4, C2–O3; formed C2–H4; barrier 64.0 kcal/mol   energy change -7.4 kcal/mol

C1C[O:3][C:2](N[NH2:1])=N1 → C(C[OH:3])[N+]#[C:2]N[NH-:1] (rearrangement): broken N1–H4, C2–O3; formed O3–H4; barrier 69.9 kcal/mol   energy change 66.7 kcal/mol

N[NH:1][C:2]1=NCC[O:3]1 → N[N:1]=[C:2]=NCC[OH:3] (rearrangement): broken N1–H4, C2–O3; formed O3–H4; barrier 70.6 kcal/mol   energy change 25.1 kcal/mol


O=N[C@@:1]12N[C@:3]1(CF)[CH2:2]2 → [O-]N=[C:1]=[NH+][C:3](CF)=[CH2:2] (rearrangement): broken C1–C2, C1–C3; barrier 23.3 kcal/mol   energy change -32.1 kcal/mol

F[CH2:4][C@@:3]12C[C@:2]1(N=[O:1])N2 → F/[CH:4]=[C:3]1\C/[C:2](=N\[OH:1])N1 (rearrangement): broken C2–C3, C4–H5; formed O1–H5; barrier 35.3 kcal/mol   energy change -43.3 kcal/mol